Isomers, calculated energies in kJ/mol (gas phase, no zero-point energy; best shapes found; from a machine-learned potential, ±3 kJ/mol)

isomer,energy
CC#CC(=O)/N=C(/C)O,0
CC#C/C(O)=N/C(C)=O,2
C=C(O)NC(=O)C#CC,33
C=C=C=C(O)NC(C)=O,63